Calculated reactions, lowest barriers found (gas phase, electronic energies; products apart; closed-shell steps only)

Start: CN/C(=N\C(C)F)ONC=O

| product | reaction energy (kcal/mol) | barrier (kcal/mol) | kind |
|---|---|---|---|
| C/[NH+]=C(\NC(C)F)O/N=C\[O-] | 3.6 ± 0.8 | 23.3 ± 0.8 | [1,4] hydrogen shift |


Start: CCSCOCCOC

| product | reaction energy (kcal/mol) | barrier (kcal/mol) | kind |
|---|---|---|---|
| CC=S.COCCOC | 23.7 ± 0.6 | 69.5 ± 0.7 |  |
| C=COC.CCSCO | 10.3 ± 0.6 | 75.0 ± 0.6 |  |
| C=O.CCSCCOC | 12.4 ± 0.6 | 76.4 ± 0.6 | loss of formaldehyde |
| C=C.COCCOCS | 25.8 ± 0.6 | 77.6 ± 0.7 | loss of ethylene |
| C=COCSCC.CO | 16.2 ± 0.6 | 79.5 ± 0.6 | loss of methanol |
| C=O.CCOCSCC | 7.0 ± 0.6 | 91.1 ± 2.1 | loss of formaldehyde |


Start: CNC(S)C(=O)O

| product | reaction energy (kcal/mol) | barrier (kcal/mol) | kind |
|---|---|---|---|
| C[NH2+]C([S-])C(=O)O | 15.7 ± 0.5 | 27.9 ± 0.5 | [1,3] hydrogen shift |
| CNC1SC1(O)O | 21.1 ± 0.5 | 38.8 ± 0.5 |  |
| C/N=C/C(=O)O.S | 14.4 ± 0.5 | 44.9 ± 0.5 | loss of hydrogen sulfide |
| CNC1SC1=O.O | 29.5 ± 0.5 | 50.8 ± 0.5 | loss of water |
| C=N.OC(O)=CS | 37.5 ± 0.5 | 69.7 ± 0.5 |  |
| CNC(S)=C(O)O | 19.8 ± 0.5 | 74.2 ± 0.5 | [1,3] hydrogen shift |


Start: COC#CC1CON=C1N=O

| product | reaction energy (kcal/mol) | barrier (kcal/mol) | kind |
|---|---|---|---|
| COC1=C=CCO1.N#CN=O | 7.7 ± 0.8 | 65.5 ± 0.8 |  |
| C=C(C#COC)C(N=O)N=O | 26.4 ± 0.8 | 81.2 ± 0.8 |  |


Start: N=CCC(=S)B(C=N)CO

| product | reaction energy (kcal/mol) | barrier (kcal/mol) | kind |
|---|---|---|---|
| C=N.S=C1CC=[NH+][B-]12CO2 | -8.9 ± 0.7 | 44.5 ± 0.7 |  |


Start: C/N=N/C(CS)CSN

| product | reaction energy (kcal/mol) | barrier (kcal/mol) | kind |
|---|---|---|---|
| C/[NH+]=N/C(C[S-])CSN | 23.3 ± 0.6 | 24.7 ± 0.6 | [1,5] hydrogen shift |
| CN=N.NSCC1CS1 | 21.9 ± 0.6 | 64.5 ± 0.6 |  |
| C=NNC(CS)CSN | 1.8 ± 0.6 | 66.6 ± 0.6 | [1,3] hydrogen shift |
| CN/N=C(/CS)CSN | -1.7 ± 0.6 | 67.7 ± 0.6 | [1,3] hydrogen shift |